Calculated barriers (gas phase, no zero-point energy; closed-shell steps only)

Reactant: NC(N)=C1C[C@@]2(C[C@H]2F)[Si@@H]1N
Product: [NH-]/C([NH3+])=C1/C[C@@]2(C[C@H]2F)[Si@@H]1N
Barrier: 229 ± 3 kJ/mol

* * *

Reactant: COC/C(O)=[O+]/C
Product: COC(=O)C[OH+]C
Barrier: 29 ± 1 kJ/mol

Reactant: COC/C(O)=[O+]/C
Product: C/[O+]=C1/COCO1.[H][H]
Barrier: 231 ± 1 kJ/mol

Reactant: COC/C(O)=[O+]/C
Product: COCC(=O)[OH+]C
Barrier: 233 ± 1 kJ/mol

Reactant: COC/C(O)=[O+]/C
Product: C.OC1=[O+]COC1
Barrier: 308 ± 1 kJ/mol

* * *

Reactant: C[C@@H]1SC(=N)[C@H]1C
Product: C[C@H](S)[C@H](C)C#N
Barrier: 247 ± 2 kJ/mol

Reactant: C[C@@H]1SC(=N)[C@H]1C
Product: C/C=C/C.N=C=S
Barrier: 248 ± 2 kJ/mol

Reactant: C[C@@H]1SC(=N)[C@H]1C
Product: C=CC(C)C(=N)S
Barrier: 251 ± 9 kJ/mol

Reactant: C[C@@H]1SC(=N)[C@H]1C
Product: CC(=C=N)C(C)S
Barrier: 295 ± 2 kJ/mol

* * *

Reactant: NCCC#C/C=C\P
Product: NCCC=C=CC=P
Barrier: 144 ± 2 kJ/mol

Reactant: NCCC#C/C=C\P
Product: C=C=C/C=C\P.C=N
Barrier: 220 ± 2 kJ/mol

Reactant: NCCC#C/C=C\P
Product: C=CC#C/C=C\P.N
Barrier: 255 ± 2 kJ/mol

Reactant: NCCC#C/C=C\P
Product: NCC=C=C=CCP
Barrier: 315 ± 2 kJ/mol

* * *

Reactant: COP(=O)([O-])OCC(C)C
Product: C=C(C)C.COP(=O)([O-])O
Barrier: 198 ± 3 kJ/mol

Reactant: COP(=O)([O-])OCC(C)C
Product: C=O.CC(C)CO[PH](=O)[O-]
Barrier: 337 ± 3 kJ/mol

* * *

Reactant: C[C@@]1(F)CON[C@@H]1Br
Product: Br.CC1(F)C=NOC1
Barrier: 112 ± 2 kJ/mol

Reactant: C[C@@]1(F)CON[C@@H]1Br
Product: C=C1CONC1Br.F
Barrier: 281 ± 2 kJ/mol

Reactant: C[C@@]1(F)CON[C@@H]1Br
Product: CC1=CONC1Br.F
Barrier: 288 ± 2 kJ/mol

Reactant: C[C@@]1(F)CON[C@@H]1Br
Product: C[C@@H]1NOC[C@@]1(F)Br
Barrier: 331 ± 2 kJ/mol